Calculated reaction energies (gas phase, no zero-point energy; products apart; ±3 kJ/mol)

Reactions of COCC(C=O)(NP)OCl
* COC/C(C=O)=N/P.OCl, ΔE = 71 kJ/mol
* COCC1(OCl)COPN1, ΔE = -107 kJ/mol